Computed reactions, easiest found (gas phase, electronic energies; products apart; machine-learned potential)

product, barrier, reaction energy (eV)

# CCC(F)OC#CN
C/C=C/F.NC=C=O	1.72 ± 0.03	-0.18 ± 0.02
C/C=C\F.NC=C=O	1.73 ± 0.03	-0.21 ± 0.03
C/C=C/OC#CN.F	2.76 ± 0.02	0.84 ± 0.02  (loss of hydrogen fluoride)
CCC(F)O[C]C=N	3.16 ± 0.03	0.68 ± 0.02  ([1,2] hydrogen shift)

# C#CC1CP1
C#C/C=C\P	2.01 ± 0.09	0.08 ± 0.02
C#CC=[PH]=C	2.25 ± 0.09	1.47 ± 0.02  (ring opening)
C#CCC=P	2.48 ± 0.02	0.21 ± 0.02
C=C1C2CP12	2.54 ± 0.09	-0.30 ± 0.02
C#CC(C)=P	2.86 ± 0.02	-0.06 ± 0.02
C=C=C1CP1	4.03 ± 0.02	0.25 ± 0.02